Calculated reaction energies (gas phase, no zero-point energy; reactants and products apart; from a machine-learned potential, ±0.7 kcal/mol)

From CC1=C=CCN=C1C=N

| product | reaction energy (kcal/mol) | kind |
|---|---|---|
| C#C/C(C)=C(/C=N)N=C | -3.5 | ring opening |
| CC1=C=CC=[NH+]/C1=C/[NH-] | -8.4 | [1,2] hydrogen shift |

From O=C1O[C@H](O)N[C@@H]1F

| product | reaction energy (kcal/mol) | kind |
|---|---|---|
| O=CNC(F)C(=O)O | -10.4 |  |
| NC(F)C(=O)OC=O | +4.0 |  |
| F.O=C1C=NC(O)O1 | +8.3 | loss of hydrogen fluoride |
| O.O=C1OC=NC1F | +15.9 | loss of water |

From CO/C(CS(C)=O)=N/CC(C)=O

| product | reaction energy (kcal/mol) | kind |
|---|---|---|
| CO/C(=C/[S+](C)O)[N-]/C=C(/C)O | +28.2 |  |
| CO/C(=C\[S+](C)O)[N-]CC(C)=O | +22.8 | [1,3] hydrogen shift |
| [CH2-][S+](O)C/C(=N\CC(C)=O)OC | +30.6 | [1,3] hydrogen shift |
| COC1(CS(C)=O)N=CC(C)O1 | +4.5 |  |

From N=CCC(=N)F.NCC1=CNC1

| product | reaction energy (kcal/mol) | kind |
|---|---|---|
| N=C(F)C[C@H](N)[C@@]1(CN)C=NC1 | -27.6 | addition |
| N=C(F)CCNC1(CN)C=NC1 | -23.6 | addition |